Calculated relative energies of isomers, eV (gas phase, electronic energies; best shapes found)

CC1=CC[SiH2]N(C)C1 < C=N[SiH2]CC=C(C)C < C=C(C)C1C[SiH2]N1C < C/N=[SiH]/CC=C(C)C < C=NC(C[SiH3])C(=C)C
0.00, 0.52 ± 0.02, 0.73 ± 0.02, 1.33 ± 0.02, 1.51 ± 0.02

---

CN/N=C(/C)C(C)(Cl)ON < C=C(NNC)C(C)(Cl)ON < CNN[C@@]1(C)NO[C@]1(C)Cl
0.00, 0.39 ± 0.03, 0.40 ± 0.03

---

C=CCOC(=O)O < O=C1OCC1CO < O=C(O)C1COC1 < O=C=C(CO)CO < O[C@]12OC[C@H]1CO2 < OCC1=C(O)OC1
0.00, 0.50 ± 0.01, 0.66 ± 0.01, 1.23 ± 0.01, 1.72 ± 0.01, 1.91 ± 0.01

---

CC1CC(=O)C(C)(C)C1=S < C=C1C(=S)C(C)(C)C1(C)O < C=CC(=S)C(C)(C)C(=C)O < C=C=C(S)C(C)(C)C(C)=O < CC1(C)C(=[OH+])CCC=C1[S-]
0.00, 1.30 ± 0.03, 1.36 ± 0.03, 1.50 ± 0.03, 2.06 ± 0.03

---

C[C@H]1NC[C@]2(C)CC[C@]12C < C[C@@]12CCNC[C@]1(C)CC2 < C=C(CN)CC/C(C)=C/C < C=C[C@@]1(C)CC[C@@]1(C)CN
0.00, 0.02 ± 0.03, 0.50 ± 0.03, 0.68 ± 0.03

---

O=C1N[C@@H]2C[C@H]1CCS2 < O=C=NC1CCCCS1 < O=C=N/C=C\CCCS < C=CCCC(S)N=C=O < C=CCCS/C=N\C=O < O=C/N=C\CCCC=S < O=C=[N+]=CCCCC[S-]
0.00, 0.44 ± 0.03, 1.26 ± 0.03, 1.40 ± 0.03, 2.02 ± 0.03, 2.03 ± 0.03, 3.40 ± 0.09